Isomers, calculated energies in kcal/mol (gas phase, electronic energies; best shapes found; from a machine-learned potential, ±0.6 kcal/mol)

N=CN1C(=O)CC1F < N=C/N=C/CC(=O)F < N/C=N/C(F)C=C=O < N=C=NC(F)CC=O < N=CNC(F)C=C=O < N/C=N\C(F)C=C=O
0.0, 1.3, 11.0, 12.9, 13.7, 14.0

CCC/C=C(/CC)C(=O)O < CC/C=C/CCCOC=O < CCC1=CCCCOC1O < CC/C(C=O)=C/CCCO ≈ CC/C(=C\O)CCCC=O < CC[C@@]12CCCCO[C@@H]1O2
0.0, 15.4, 22.5, 24.9, 24.9, 29.8

N#CCC(=O)OC=N < C=NOC(=O)CC#N < C=NO/C(O)=C\C#N < C=NOC(=O)C=C=N < N#CCC(=O)CN=O
0.0, 34.7, 47.3, 54.2, 55.1

C[C@@H]1O[Si](C)(C)C[C@@H]1F < C[Si](C)(C)CC(F)C=O < C[Si](C)(C)C/C(F)=C\O < C[Si](C)(C)[C@@H]1[C@H](O)[C@H]1F
0.0, 33.6, 41.8, 52.0

CC1(C)c2ccsc2CC1F < C=C(C)C(F)Cc1cccs1 < C=C1C[C@@H]2C=CS[C@H]2C[C@H]1F < C=C1SC=CC1C/C(C)=C\F < C=C(C)[C@@]1(F)C[C@]12CC=CS2 < C=C=CC(=S)CC(F)C(=C)C
0.0, 15.0, 21.2, 35.6, 44.1, 61.1

NC1=NCOC1 < NC1C=NCO1 < C=NC(N)C=O < C=N[C@@H]1N[C@@H]1O
0.0, 6.3, 16.4, 35.1

CC(C)=C(C)F < C=C(C)C(C)F < C/C=C(/C)CF < C[C@@H]1C[C@@]1(C)F
0.0, 2.3, 5.7, 10.6

O[C@@H]1CC=C[C@H]1F < FC1=COCCC1 < FC1C=CCOC1 < CC1CC(F)=CO1 < C=CCC(F)C=O < C=CC/C(F)=C\O < C=CCO/C=C/F
0.0, 5.9, 7.9, 9.8, 10.5, 19.3, 32.9

O=C(F)S/N=C/CF < O=C(F)SN/C=C/F < [O-]C#S#[N+]C(F)CF
0.0, 3.6, 41.5

C=C1O[C@@H](O)[C@@](C)(C=N)C1=O < CC(=O)C(=O)C(C)(C=N)C=O < C=C1O[C@@H](O)[C@](C)(C=N)C1=O < CC(=O)C(=O)[C@@]1(C)C=N[C@@H]1O
0.0, 0.9, 1.2, 16.5